Computed reactions, easiest found (gas phase, no zero-point energy; products apart; from a machine-learned potential, ±0.6 kcal/mol)

reaction, barrier, reaction energy (kcal/mol)
BCSC(C)C(C)C>>CC1C[BH2-][S+](C)C1C,36.5,-18.0
CC1(C(=N)CCN)CC1>>C=C(N)C1(C)CC1.C=N,45.4,+26.4
CC1(C(=N)CCN)CC1>>C=CC(C)C(=N)CCN,66.9,-3.2
CC1(C(=N)CCN)CC1>>CC1(/C(N)=C/CN)CC1,69.6,+2.4
CC1(C(=N)CCN)CC1>>CC1(C#N)CC1.CCN,101.5,+7.2